Calculated reactions, lowest barriers found (gas phase, electronic energies; products apart; closed-shell steps only; ±0.6 kcal/mol)

**CC(C)/C=C/B(O)O**

| product | barrier (kcal/mol) | reaction energy (kcal/mol) | kind |
|---|---|---|---|
| C[C@H]1C[C@@H]1CB(O)O | 86 | 8 |  |
| CC(C)/C=C1\OB1O.[H][H] | 112 | 70 | loss of hydrogen |


**OB(O)/C=C/S**

| product | barrier (kcal/mol) | reaction energy (kcal/mol) | kind |
|---|---|---|---|
| OB(O)CC=S | 57 | -3 | [1,3] hydrogen shift |
| C=CS.O=BO | 65 | 28 |  |
| OB1OC1CS | 75 | 33 |  |
| C#CB(O)O.S | 84 | 28 | loss of hydrogen sulfide |


**O=C(O)C/C=C\B(O)O**

| product | barrier (kcal/mol) | reaction energy (kcal/mol) | kind |
|---|---|---|---|
| OB1C=CCC(O)(O)O1 | 37 | 9 |  |
| C=CCB(O)O.O=C=O | 47 | -1 | loss of carbon dioxide |
| C/C=C\B(O)O.O=C=O | 76 | -1 | loss of carbon dioxide |
| O.O=C=C/C=C\B(O)O | 79 | 37 | loss of water |


**OB(O)/C=C/C(F)(F)F**

| product | barrier (kcal/mol) | reaction energy (kcal/mol) | kind |
|---|---|---|---|
| C=CC(F)(F)F.O=BO | 72 | 27 |  |
| OB1OC1CC(F)(F)F | 76 | 31 |  |
| OB(O)C(F)C=C(F)F | 78 | 19 | [1,3] shift of a group |
| F.OB(O)C=C=C(F)F | 88 | 45 | loss of hydrogen fluoride |


**C#C/C=C\B(O)O**

| product | barrier (kcal/mol) | reaction energy (kcal/mol) | kind |
|---|---|---|---|
| C=C1C=CB(O)O1 | 64 | -23 |  |
| C#CCC1OB1O | 84 | 38 |  |
| C=C=C=CB(O)O | 104 | 7 |  |


**OCC/C=C/B(O)O**

| product | barrier (kcal/mol) | reaction energy (kcal/mol) | kind |
|---|---|---|---|
| C=CCB(O)O.C=O | 46 | 19 | loss of formaldehyde |
| OB(O)CC1CCO1 | 67 | 7 |  |
| C=C/C=C/B(O)O.O | 67 | 9 | loss of water |
| OB(O)[C@H]1CC[C@@H]1O | 73 | 4 |  |
| OB(O)C1CCCO1 | 75 | -9 |  |
| OCCCC1OB1O | 77 | 33 |  |
| OB(O)C(O)C1CC1 | 89 | 5 |  |